Reactions found by calculation (gas phase, no zero-point energy; relative to separate molecules; ±0.8 kcal/mol)

reactant: C1=[CH:3]C[CH:4]=C1.C[Si](C)(Cl)C[C:1]#[CH:2]
product: C[Si](C)(Cl)C[C:1]1=[CH:2][C@@H:3]2C=C[C@H:4]1C2
bonds: formed C1–C4, C2–C3
reaction energy: -32.1 kcal/mol
barrier: 24.1 kcal/mol

reactant: C#CC[Si](C)(Cl)[CH3:1].C1=[CH:2]C[CH:3]=C1
product: C#CC[Si@@](C)(Cl)[CH2:1][C@@H:3]1C=C[CH2:2]C1
bonds: broken C1–H4; formed C1–C3, H4–C2
reaction energy: -16.5 kcal/mol
barrier: 57.4 kcal/mol